Calculated reaction path (electronic energies, gas phase; ±0.7 kcal/mol)

CP(C)c1ccc(Br)cc1 → CP1C[C@@]12C=C[C@@H](Br)C=C2

Reactant (Å):
C 0.039 -0.672 1.080
C 0.046 -2.059 1.200
C -0.436 -2.830 0.154
C -0.931 -2.243 -1.003
C -0.944 -0.859 -1.100
C -0.449 -0.050 -0.070
Br -0.428 -4.714 0.309
P -0.510 1.759 -0.332
C 0.086 2.400 1.279
C 1.040 1.962 -1.305
H 0.421 -0.083 1.901
H 0.427 -2.533 2.093
H -1.307 -2.858 -1.808
H -1.354 -0.397 -1.990
H 1.058 1.996 1.563
H -0.640 2.180 2.062
H 0.172 3.482 1.197
H 1.221 3.024 -1.465
H 0.924 1.487 -2.278
H 1.896 1.521 -0.795

Transition state (Å), 87.3 kcal/mol above it:
C -0.351 -0.342 1.262
C 0.249 -1.545 1.101
C 0.339 -1.980 -0.278
C -0.871 -1.833 -1.059
C -1.485 -0.635 -0.902
C -0.846 0.262 0.042
Br 1.419 -3.515 -0.630
P -0.497 1.932 -0.516
C 0.168 2.730 0.992
C 0.837 0.710 -0.920
H -0.379 0.186 2.204
H 0.749 -2.085 1.892
H -1.152 -2.567 -1.800
H -2.306 -0.296 -1.517
H 0.805 2.064 1.572
H -0.657 3.075 1.615
H 0.748 3.602 0.691
H 1.748 0.890 -0.354
H 0.959 0.598 -1.994
H 0.854 -0.742 -0.706

Product (Å), at 30.4 kcal/mol:
C 0.853 -0.126 0.594
C 1.060 -1.445 0.687
C 0.478 -2.404 -0.280
C -0.102 -1.775 -1.488
C -0.305 -0.455 -1.570
C 0.052 0.469 -0.483
Br -0.987 -3.423 0.660
P -1.367 1.644 -0.020
C -0.990 2.052 1.740
C 0.254 1.921 -0.833
H 1.299 0.536 1.324
H 1.654 -1.852 1.493
H -0.386 -2.426 -2.302
H -0.754 -0.031 -2.460
H 0.052 2.304 1.915
H -1.270 1.212 2.376
H -1.606 2.907 2.018
H 1.011 2.452 -0.270
H 0.230 2.168 -1.886
H 1.157 -3.216 -0.518

Bond lengths, start to saddle to product (Å; atoms in order): C10–H20 1.09, 1.47, 5.22; C3–H20 5.03, 1.41, 1.09; C6–C10 2.79, 1.99, 1.51


CC#[O+].Clc1ccccc1 → CC1=[O+][C@@H]2C=C[C@H]1C(Cl)=C2 ([4+2] cycloaddition)

Reactant (Å):
C 1.515 1.034 -0.269
C 0.173 1.228 -0.586
C -0.541 0.186 -1.177
C 0.056 -1.038 -1.452
C 1.396 -1.217 -1.124
C 2.125 -0.189 -0.531
Cl -2.205 0.436 -1.592
H 2.083 1.844 0.164
H -0.302 2.187 -0.432
H -0.512 -1.821 -1.932
H 1.874 -2.162 -1.343
H 3.168 -0.334 -0.294
C -1.883 0.285 1.816
C -0.663 -0.469 1.744
O 0.250 -1.107 1.817
H -1.617 1.311 2.076
H -2.502 -0.170 2.590
H -2.367 0.254 0.834

Transition state (Å), 18.7 kcal/mol above it:
C 1.279 1.016 -0.356
C -0.212 0.876 -0.351
C -0.691 -0.040 -1.435
C -0.022 -1.204 -1.538
C 1.088 -1.315 -0.617
C 1.943 -0.143 -0.460
Cl -2.125 0.337 -2.252
H 1.736 1.972 -0.149
H -0.763 1.807 -0.294
H -0.331 -2.034 -2.154
H 1.503 -2.294 -0.427
H 3.012 -0.253 -0.366
C -1.336 0.537 2.007
C -0.459 0.001 0.945
O 0.091 -1.084 1.012
H -0.928 1.492 2.341
H -1.421 -0.157 2.835
H -2.316 0.745 1.571

Product (Å), at 15.1 kcal/mol:
C 1.260 1.055 -0.402
C -0.258 0.901 -0.325
C -0.722 -0.027 -1.447
C -0.070 -1.186 -1.488
C 0.951 -1.284 -0.392
C 1.897 -0.112 -0.449
Cl -2.017 0.465 -2.424
H 1.709 2.034 -0.374
H -0.812 1.830 -0.273
H -0.237 -1.991 -2.186
H 1.398 -2.258 -0.246
H 2.962 -0.259 -0.513
C -1.272 0.431 2.054
C -0.449 0.050 0.901
O 0.151 -1.055 0.904
H -0.878 1.364 2.464
H -1.286 -0.345 2.809
H -2.281 0.648 1.696

Bond lengths, start to saddle to product (Å; atoms in order): C2–C14 3.00, 1.58, 1.50; C5–O15 3.16, 1.92, 1.54